Easiest reactions found, calculated (gas phase, electronic energies; reactants and products apart)

Start: CC1=C(Cl)PC1.CNP1CCC1

| product | barrier (kJ/mol) | reaction energy (kJ/mol) | kind |
|---|---|---|---|
| C/C(=C\Cl)CPN(C)P1CCC1 | 147 ± 4 | -105 ± 4 |  |
| CNP12(CCC1)CC1CPC12Cl | 294 ± 4 | 10 ± 4 |  |


Start: C=C(C=O)C/N=C(\C=O)CC

| product | barrier (kJ/mol) | reaction energy (kJ/mol) | kind |
|---|---|---|---|
| CCC1=NC=C(C=O)CC1O | 216 ± 3 | -88 ± 3 |  |
| C=C=COC(C=O)(CC)N=C | 261 ± 3 | 152 ± 3 | [3,3] sigmatropic shift |
| C=C1C=NC(C=O)(CC)OC1 | 315 ± 3 | -29 ± 3 |  |


Start: BPC1OS1.CCOC1SS1

| product | barrier (kJ/mol) | reaction energy (kJ/mol) | kind |
|---|---|---|---|
| BPC=O.CC[O+]([S-])C1SS1 | 93 ± 3 | 90 ± 3 |  |


Start: O=C=C(O)C1=NCC=C1

| product | barrier (kJ/mol) | reaction energy (kJ/mol) | kind |
|---|---|---|---|
| O=C=C(O)C1=CCC=N1 | 133 ± 3 | 20 ± 3 | [1,5] hydrogen shift |
| O=C1C=CCN=C=C1O | 262 ± 3 | 87 ± 3 | [1,3] shift of a group |
| O=C/C(O)=C1\C=CC=N1 | 344 ± 3 | -69 ± 3 | [1,5] hydrogen shift |


Start: C=CNCS.C[BH-](Br)C(=[NH2+])F

| product | barrier (kJ/mol) | reaction energy (kJ/mol) | kind |
|---|---|---|---|
| CB(Br)C(=N)F.CCNCS | 76 ± 3 | -52 ± 3 |  |
| C=C.CB(Br)C(=N)F.NCS | 198 ± 3 | 36 ± 3 | loss of ethylene |


Start: B[C@H]1OC[C@@H]1CSC(=C)Cl

| product | barrier (kJ/mol) | reaction energy (kJ/mol) | kind |
|---|---|---|---|
| BC1OCC1=C.CC(=S)Cl | 199 ± 3 | 74 ± 3 |  |
| C=CCSC(=C)Cl.[BH3-]C#[O+] | 250 ± 9 | -61 ± 3 |  |


Start: CC(Cl)C1=COCCO1

| product | barrier (kJ/mol) | reaction energy (kJ/mol) | kind |
|---|---|---|---|
| C=C.CC(Cl)C(=O)C=O | 227 ± 3 | 67 ± 3 | retro-[4+2] cycloaddition |
| C=CO[C@H](C=O)[C@H](C)Cl | 305 ± 3 | 30 ± 3 |  |
| C=COCC(=O)C(C)Cl | 308 ± 3 | 11 ± 3 |  |
| C=CO[C@H](C=O)[C@@H](C)Cl | 309 ± 3 | 32 ± 3 |  |


Start: C=NBC(=C)N.O[C@H]1[SiH2][C@@H]1S

| product | barrier (kJ/mol) | reaction energy (kJ/mol) | kind |
|---|---|---|---|
| C=C(N)BNCS[C@H]1[SiH2][C@@H]1O | 134 ± 9 | -135 ± 3 | addition |
| C=C(N)BNCO[C@H]1[SiH2][C@@H]1S | 148 ± 3 | -123 ± 3 | addition |